Reactions found by calculation (gas phase, electronic energies; reactants and products apart; closed-shell steps only; machine-learned potential)

CC(/N=C\F)[BH2:3].Clc1n[c:2](Cl)o[cH:1]1>>C[C@@H](/N=C\F)[BH:3][C@@H:1]1O[C@@H:2](Cl)N=C1Cl
broken B3–H4; formed C1–B3, C2–H4
activation energy 20.6 ± 0.9 kcal/mol   ΔE = -22.4 ± 0.9 kcal/mol

BC(C)/[N:3]=[CH:4]\F.Clc1n[c:2](Cl)o[cH:1]1>>B[C@@H](C)[N:3]1[C@:2]2(Cl)N=C(Cl)[C@@H:1](O2)[C@H:4]1F
formed C1–C4, C2–N3
activation energy 31.2 ± 1.0 kcal/mol   ΔE = -6.5 ± 0.9 kcal/mol

BC(C)/N=[CH:3]\F.Clc1n[c:2](Cl)o[cH:1]1>>B[C@@H](C)/N=[C:3](\F)[C@:2]1(Cl)N=C(Cl)[CH2:1]O1
broken C3–H4; formed C1–H4, C2–C3
activation energy 50.0 ± 0.9 kcal/mol   ΔE = -11.4 ± 0.9 kcal/mol

C1C[C@H]2[C@@H](O1)[C@H:2]([CH3:1])[O:3]2>>C1C[C@H]([OH:3])[C@H]([CH:2]=[CH2:1])O1
broken C1–H4, C2–O3; formed O3–H4
activation energy 62.2 ± 0.3 kcal/mol   ΔE = -1.5 ± 0.3 kcal/mol

C[C@@H:1]1[O:2][C@H:3]2CCO[C@@H:4]12>>C/[CH:1]=[CH:4]/OCC[CH:3]=[O:2]
broken C1–O2, C3–C4
activation energy 64.0 ± 0.3 kcal/mol   ΔE = 3.2 ± 0.3 kcal/mol

C[C@H]1[C@@H]2OC[CH2:3][C@@H:2]2[O:1]1>>C[C@@H]([C@@H]1OC[CH:3]=[CH:2]1)[OH:1]
broken O1–C2, C3–H4; formed O1–H4
activation energy 67.2 ± 0.3 kcal/mol   ΔE = -6.0 ± 0.3 kcal/mol

C[C@@H:1]1[O:2][C@H:3]2CCO[C@@H:4]12>>C1C[CH:3]=[CH:4]O1.C[CH:1]=[O:2]
broken C1–C4, O2–C3
activation energy 70.7 ± 2.0 kcal/mol   ΔE = 9.3 ± 0.3 kcal/mol

C[C@@H:1]1O[C@H]2CC[O:2][C@H:3]21>>C[C:1]1=[CH:3]C(CC[OH:2])O1
broken C1–H4, O2–C3; formed O2–H4
activation energy 81.8 ± 0.3 kcal/mol   ΔE = 13.1 ± 0.3 kcal/mol

C[C@@H:1]1[O:2][C@H]2CCO[C@H:3]21>>C/[CH:1]=[C:3]1/OCCC1[OH:2]
broken C1–O2, C3–H4; formed O2–H4
activation energy 105.5 ± 0.3 kcal/mol   ΔE = -7.9 ± 0.3 kcal/mol